[1,2] hydrogen shift, calculated (gas phase, no zero-point energy; closed-shell steps only)

barrier, reaction energy in kcal/mol
- CC1=NC=NSC1 → CC1=N[C]NSC1: 79.5 ± 0.5, +38.9 ± 0.5
- CO[C@]1(C)O[Si@@H]1C → COC1(C)[OH+][Si-]1C: 63.2 ± 0.5, +35.4 ± 0.5
- FC(F)(F)C1CO1 → FC(F)(F)[C-]1C[OH+]1: 72.7 ± 0.5, +64.7 ± 0.5
- c1coc(C2CO2)c1 → c1coc(C2[CH-][OH+]2)c1: 71.8 ± 0.3, +64.8 ± 0.3
- O=C=C=C1CNS[SiH2]1 → [O-]C#CC1CN[S+]=[SiH]1: 53.4 ± 0.6, +42.7 ± 2.1
- CC(C)C1=C([C]N)C1 → CC(C)C1=C(C=N)C1: 51.9 ± 0.6, -32.0 ± 0.6